Calculated reactions (gas phase, no zero-point energy; from a machine-learned potential)

reaction, barrier (kJ/mol)
C=CP(O)C(C)CC -> C/C=C\C.C/C=P\O | 209 ± 2
C=CP(O)C(C)CC -> C/C=P/O.C=CCC | 216 ± 2
C=CP(O)C(C)CC -> C=C.CCC(C)P=O | 275 ± 2
C=CP(O)C(C)CC -> C=C[PH](=O)C(C)CC | 297 ± 2
C[C@@H]1C[C@](N)(O)[C@H]1C -> C[C@@H]1CC(=O)[C@H]1C.N | 174 ± 2
C[C@@H]1C[C@](N)(O)[C@H]1C -> C[C@@H]1CC(=N)[C@H]1C.O | 239 ± 2
C[C@@H]1C[C@](N)(O)[C@H]1C -> CC(C)C(C)C(N)=O | 253 ± 2
C[C@@H]1C[C@](N)(O)[C@H]1C -> CC1=C(N)CC1C.O | 256 ± 2
C[C@@H]1C[C@](N)(O)[C@H]1C -> C[C@@H]1C=C(N)[C@H]1C.O | 257 ± 2
C[C@@H]1C[C@](N)(O)[C@H]1C -> CCC(C)CC(N)=O | 265 ± 2
C[C@@H]1C[C@](N)(O)[C@H]1C -> CC(C)C(C)C(=N)O | 298 ± 9
CO[C@@H](O)[C@@](C)(S)C1=NC1 -> C/N=C1\S[C@]1(C)[C@H](O)OC | 172 ± 3
CO[C@@H](O)[C@@](C)(S)C1=NC1 -> CO[C@@H](O)[C@@]1(C)S[C@@]12CN2 | 202 ± 3
CO[C@@H](O)[C@@](C)(S)C1=NC1 -> CC(S)(C=O)C1=NC1.CO | 202 ± 3
CC1=CCOOC1=C=S -> CC1=CCOC(=S)C1=O | 40 ± 9
CC1=CCOOC1=C=S -> C/C(=C/C[O-])C(=O)C#[S+] | 63 ± 9